Easiest reactions found, calculated (gas phase, electronic energies; reactants and products apart; ±0.03 eV)

reaction, reaction energy, barrier (eV)
COC(=O)OC[Si](C)(C)C.N -> CO.C[Si](C)(C)COC(N)=O | +0.04 | 2.01
COC(=O)OC[Si](C)(C)C.N -> COC(N)(O)OC[Si](C)(C)C | +0.35 | 2.07
C=[N+]=[N-].COC(=O)OC -> COC1(OC)CN=NO1 | +0.59 | 1.33
C=[N+]=[N-].COC(=O)OC -> COC1(OC)N=NCO1 | -0.05 | 1.73
C=[N+]=[N-].COC(=O)OC -> C#[N+][NH-].COC(=O)OC | +1.04 | 3.04